Computed reactions, easiest found (gas phase, electronic energies; relative to separate molecules; from a machine-learned potential, ±0.8 kcal/mol)

reaction, barrier, reaction energy (kcal/mol)
C=C(F)NCC.OC=C1CNC1 -> CCNC(C)(F)C1(C=O)CNC1 | 23.1 | -33.7
C=C(F)NCC.OC=C1CNC1 -> CCN[C@](C)(F)[C@H](O)C1=CNC1 | 40.2 | -27.7
C=C(F)NCC.OC=C1CNC1 -> CC/N=C(/F)CC1(CO)CNC1 | 40.9 | -31.6